Dissociation, calculated reaction energy and barrier (electronic energies, gas phase; products in contact; from a machine-learned potential)

reaction energy, barrier in kJ/mol
C/C([O-])=C/CF | C=CC(C)=O.[F-] | 25 ± 2 | 55 ± 2
[O-]/C(=C\CF)CCO | C=CC(=O)CCO.[F-] | 80 ± 2 | 105 ± 2
ON1[C]C=CC1 | C1#[N+]CC=C1.[OH-] | 158 ± 9 | 166 ± 9
C=C([O-])CC(F)(F)F | C=C=O.[CH2-]C(F)(F)F | 172 ± 2 | 189 ± 2
C=C([O-])C[N+](=O)[O-] | C=C=O.C=[N+]([O-])[O-] | 81 ± 2 | 113 ± 2
C=C(SC(N)O)P(F)CF | C=C([S-])P(F)CF.[NH2+]=CO | 43 ± 3 | 87 ± 3
C/C([O-])=C/CC#N | C=CC(C)=O.[C-]#N | 55 ± 2 | 109 ± 2
CC(C)(N)OC=S | CC(C)=[NH2+].O=C[S-] | 43 ± 2 | 45 ± 2
C=C(C)/C=C(/[O-])CC(=O)OC | C=C(C)C=C=O.C=C([O-])OC | 168 ± 2 | 177 ± 2
C/C([O-])=C\C(F)F | CC(=O)/C=C/F.[F-] | 12 ± 2 | 54 ± 2